Computed reactant, transition state and product (electronic energies, gas phase; ±3 kJ/mol)

N[C@]1(CF)OSC[C@H]1Br → N=C(CF)C(Br)CSO

Start (Å)
N 1.260 0.779 -0.486
C 0.013 0.464 0.146
C -0.936 1.637 -0.005
F -0.268 2.811 0.297
O 0.108 0.179 1.551
S 0.871 -1.302 1.750
C 0.375 -1.941 0.110
C -0.510 -0.846 -0.462
Br -2.368 -1.169 0.027
H 1.982 0.138 -0.179
H 1.542 1.712 -0.214
H -1.284 1.703 -1.035
H -1.772 1.534 0.679
H -0.150 -2.887 0.201
H 1.258 -2.067 -0.514
H -0.485 -0.812 -1.545

Saddle point (Å), 173 kJ/mol above the start
N 1.216 0.920 -0.134
C -0.052 0.577 -0.215
C -1.070 1.649 -0.464
F -0.435 2.865 -0.614
O 0.863 -0.230 2.009
S 0.742 -1.788 1.904
C 0.508 -1.907 0.128
C -0.473 -0.845 -0.351
Br -2.243 -1.089 0.472
H 1.683 0.369 0.630
H 1.383 1.917 -0.129
H -1.647 1.445 -1.365
H -1.748 1.710 0.386
H 0.130 -2.898 -0.123
H 1.449 -1.745 -0.403
H -0.676 -1.015 -1.410

Product (Å), 40 kJ/mol from the start
N 1.191 0.918 -0.202
C -0.036 0.641 -0.374
C -1.082 1.679 -0.694
F -0.471 2.890 -0.952
O 0.845 -0.414 2.337
S 0.881 -1.979 1.806
C 0.556 -1.803 0.046
C -0.502 -0.796 -0.368
Br -2.152 -0.990 0.659
H 1.597 0.045 1.944
H 1.332 1.919 -0.327
H -1.659 1.388 -1.574
H -1.761 1.807 0.146
H 0.245 -2.804 -0.259
H 1.471 -1.542 -0.483
H -0.820 -1.027 -1.386

Changing bonds at start, saddle and product (Å; atoms numbered as listed): N1–H10 1.01, 1.05, 2.35; C2–O5 1.44, 2.54, 3.04; O5–H10 2.55, 1.71, 0.96